Computed reactions, easiest found (electronic energies, gas phase; products apart; machine-learned potential)

# CSSC1=NOC1
→ C=C(N=O)SSC: activation energy 35.8 ± 0.5 kcal/mol, reaction energy 4.5 ± 0.5 kcal/mol
→ C=O.CSSC#N: activation energy 35.9 ± 2.1 kcal/mol, reaction energy -30.3 ± 0.5 kcal/mol
→ C=S.S=C1CON1: activation energy 41.9 ± 0.5 kcal/mol, reaction energy 31.5 ± 0.5 kcal/mol
→ CSN1OCC1=S: activation energy 52.4 ± 0.5 kcal/mol, reaction energy 8.6 ± 0.5 kcal/mol

# C=C(C)CC#CCBr
→ Br.C=C=C=CC(=C)C: activation energy 54.5 ± 0.6 kcal/mol, reaction energy 21.8 ± 0.6 kcal/mol
→ C#CC.C=C=CCBr: activation energy 72.8 ± 0.6 kcal/mol, reaction energy 36.5 ± 0.6 kcal/mol

# C=N[C@H]1O[C@@H](N)N1N
→ C=NC=O.N/C=N/N: activation energy 27.0 ± 0.6 kcal/mol, reaction energy -0.7 ± 0.6 kcal/mol
→ C=N/C=N\N.NC=O: activation energy 33.9 ± 0.6 kcal/mol, reaction energy -13.9 ± 0.6 kcal/mol
→ C=NC([O-])/[N+](N)=C\N: activation energy 37.4 ± 0.6 kcal/mol, reaction energy -4.3 ± 0.6 kcal/mol
→ C=N/C=N/N.NC=O: activation energy 41.6 ± 0.6 kcal/mol, reaction energy -10.2 ± 0.6 kcal/mol
→ N[C@@H]1O[C@@H]2NCNN21: activation energy 54.0 ± 0.6 kcal/mol, reaction energy -5.1 ± 0.6 kcal/mol
→ C=NC(NN)OC=N: activation energy 56.2 ± 0.6 kcal/mol, reaction energy -7.2 ± 0.6 kcal/mol
→ C/N=C/OC(N)N=N: activation energy 64.7 ± 0.6 kcal/mol, reaction energy -8.2 ± 0.6 kcal/mol